Calculated reactions, lowest barriers found (electronic energies, gas phase; products apart; closed-shell steps only)

**O[C@@H]1BC[C@](O)(F)[C@H]1Br**

| product | barrier (eV) | reaction energy (eV) |
|---|---|---|
| F.OC1=CB[C@@H](O)[C@@H]1Br | 2.04 ± 0.03 | +0.29 ± 0.03 |
| BCC(O)(F)/C(Br)=C/O | 2.05 ± 0.03 | +0.87 ± 0.03 |
| F.O=C1CB[C@@H](O)[C@@H]1Br | 2.09 ± 0.03 | +0.44 ± 0.03 |
| O.O[C@@H]1BC=C(F)[C@H]1Br | 2.42 ± 0.03 | +0.63 ± 0.03 |

---

**CC1(C)CCC(C=O)O1**

| product | barrier (eV) | reaction energy (eV) |
|---|---|---|
| C=C(C)CCC(O)C=O | 2.94 ± 0.02 | +0.49 ± 0.02 |
| CC1(C)CC/C(=C\O)O1 | 3.16 ± 0.02 | +0.31 ± 0.02 |
| CC(C)(O)CCC=C=O | 3.47 ± 0.02 | +0.44 ± 0.02 |
| CC(C)(O)C/C=C/C=O | 3.75 ± 0.02 | +0.26 ± 0.02 |
| CC(C)CCC(=O)C=O | 3.93 ± 0.09 | +0.12 ± 0.02 |
| CC(C)(O)C/C=C\C=O | 3.99 ± 0.02 | +0.39 ± 0.02 |
| CCC(C)(C)OC=C=O | 4.89 ± 0.09 | +1.21 ± 0.02 |

---

**C[C@@]12C[C@]1(CBr)C(=O)CCN2**

| product | barrier (eV) | reaction energy (eV) |
|---|---|---|
| CC1=NCCC(O)=C(CBr)C1 | 2.20 ± 0.03 | -0.16 ± 0.03 |
| C=N[C@]1(C)C[C@]1(CBr)C(=C)O | 2.38 ± 0.03 | +1.07 ± 0.03 |
| C[C@@]12C[C@]1(CBr)C([O-])=CC[NH2+]2 | 2.62 ± 0.03 | +1.86 ± 0.03 |
| CC1=NCCC(=O)C(CBr)C1 | 3.31 ± 0.03 | -0.44 ± 0.03 |